Computed reactions and barriers (gas phase, electronic energies; reactants and products apart; machine-learned potential, ±0.03 eV)

C=N[C@@H]1[C@H](C)O[C@@:1]1([OH:2])[O:3]CC → C=N[C@@H]1[C@H](C)O[C:1]1=[O:2].CC[OH:3] (loss of ethanol): broken C1–O3, O2–H4; formed O3–H4; energy change +0.18 eV   activation energy 1.98 eV

C=N[C@@H:1]1[C@H:2](C)[O:3][C@@:4]1(O)OCC → C=N/[CH:1]=[CH:2]\C.CCO[C:4](O)=[O:3] (retro-[2+2] cycloaddition): broken C1–C4, C2–O3; energy change -0.52 eV   activation energy 2.01 eV

CCO[C@:3]1([OH:4])O[C@@H](C)[C@H:2]1N=[CH2:1] → CCO[C:3](OC(C)/[CH:2]=N\[CH3:1])=[O:4] (rearrangement): broken C2–C3, O4–H5; formed C1–H5; energy change -1.01 eV   activation energy 2.16 eV

CCO[C@]1(O)O[C@@H:3]([CH3:4])[C@H:2]1N=[CH2:1] → CCOC(O)(O[CH:3]=[CH2:4])/[CH:2]=N/[CH3:1] (rearrangement): broken C2–C3, C4–H5; formed C1–H5; energy change +0.18 eV   activation energy 2.34 eV


CC(F)S[C:2]#[CH:1].OC(=[O:3])[OH:4] → CC(F)S[C:2](=[CH2:1])[O:3]C(O)=[O:4] (addition): broken O4–H5; formed C1–H5, C2–O3; energy change -1.12 eV   activation energy 1.18 eV

CC(F)S[C:2]#[CH:1].OC(=[O:3])[OH:4] → CC(F)S/[CH:2]=[CH:1]/[O:3]C(O)=[O:4] (addition): broken O4–H5; formed C1–O3, C2–H5; energy change -1.20 eV   activation energy 1.19 eV